Lowest calculated barriers found (electronic energies, gas phase; closed-shell steps only; machine-learned potential)

**C/C=C1\CCNC1C**
* C=C/C(=C/C)CCN, energy change 45 ± 2 kJ/mol; activation energy 294 ± 2 kJ/mol
* C=NC(C)C(=C)CC, energy change 58 ± 2 kJ/mol; activation energy 306 ± 2 kJ/mol
* C/C=C(/CC)CC=N, energy change 27 ± 2 kJ/mol; activation energy 327 ± 9 kJ/mol
* CC[C@@]12CCN1[C@H]2C, energy change 116 ± 2 kJ/mol; activation energy 385 ± 2 kJ/mol
* CC=C1CCNCC1, energy change -7 ± 2 kJ/mol; activation energy 587 ± 2 kJ/mol